Calculated relative energies of isomers, kJ/mol (gas phase, no zero-point energy; best shapes found; ±3 kJ/mol)

| isomer | energy |
|---|---|
| CC1NCC=C1C=C=O | 0 |
| CC1NC=CC1=C=CO | 68 |
| CC1NCC=C1C#CO | 127 |
| CC1=C(C#CO)[CH-]C[NH2+]1 | 327 |

---

| isomer | energy |
|---|---|
| O=NS[C@@]1(Cl)C=CO[C@@H]1O | 0 |
| O=NS[C@@]1(Cl)C=CO[C@H]1O | 3 |
| O=CC(Cl)(/C=C\O)SN=O | 23 |
| O=C[C@@H]1[C@H](O)[C@@]1(Cl)SN=O | 63 |

---

| isomer | energy |
|---|---|
| CO[C@@]1([SiH3])[C@H]2CC/C(=N\O)P21 | 0 |
| CO/C([SiH3])=C1\CC/C(=N\O)P1 | 16 |
| CO/C([SiH3])=C1\CCC(NO)=P1 | 36 |

---

| isomer | energy |
|---|---|
| CCCOC1(F)CCC=N1 | 0 |
| C=CC/N=C(\F)OCCC | 72 |
| CCCO[C@@]1(F)N=C[C@@H]1C | 98 |
| C=C[CH-]/[NH+]=C(\F)OCCC | 248 |

---

| isomer | energy |
|---|---|
| CCCC(F)OC=O | 0 |
| CCC(F)COC=O | 20 |
| C[C@@H](C=O)C[C@H](O)F | 28 |

---

| isomer | energy |
|---|---|
| C=CCSC(=O)Br | 0 |
| O=C(Br)SC1CC1 | 25 |
| O=CCCC(=S)Br | 36 |
| S=C(Br)OC1CC1 | 109 |